Calculated barriers (gas phase, electronic energies; relative to separate molecules; closed-shell steps only)

From OC/C=C\CF

| product | barrier (kcal/mol) | kind |
|---|---|---|
| C1=CCOC1.F | 57.3 ± 0.4 | loss of hydrogen fluoride |
| C=CC(F)CO | 58.4 ± 0.4 | [1,3] shift of a group |
| C=C/C=C\O.F | 63.2 ± 0.5 | loss of hydrogen fluoride |
| C=C/C=C/F.O | 68.2 ± 0.4 | loss of water |
| FCCC1CO1 | 70.1 ± 0.4 |  |
| C=C=CCO.F | 72.5 ± 0.4 | loss of hydrogen fluoride |

---

From COBCC#CN

| product | barrier (kcal/mol) | kind |
|---|---|---|
| C=C=C(N)BOC | 19.6 ± 0.5 | [1,3] shift of a group |
| COB1CC=C1N | 54.5 ± 0.5 |  |
| COBCC=C=N | 74.8 ± 0.5 |  |
| COBC=C=C=N.[H][H] | 87.3 ± 0.5 | loss of hydrogen |

---

From C/C(O)=C(\C)F.CC=C=C=C=O

| product | barrier (kcal/mol) | kind |
|---|---|---|
| C[C@@H]1C#CC(=O)[C@@](C)(F)[C@@]1(C)O | 28.1 ± 0.9 | [4+2] cycloaddition |
| C[C@@H]1C#CC(=O)[C@](C)(O)[C@]1(C)F | 30.5 ± 0.9 | [4+2] cycloaddition |